Computed reactions, easiest found (gas phase, no zero-point energy; reactants and products apart; closed-shell steps only; from a machine-learned potential)

reaction, barrier, reaction energy (kcal/mol)
CCC/C=C/F>>C=C.C=CCF,63.0 ± 0.5,+27.9 ± 0.4
CCC/C=C/F>>C#CCCC.F,75.5 ± 0.4,+23.1 ± 0.4
CCC/C=C/F>>CC/C=C/CF,76.8 ± 0.5,-0.2 ± 0.4
CCC/C=C/F>>C[C@@H]1C[C@H]1CF,79.0 ± 0.5,+4.6 ± 0.4
CSCC(=O)c1ccc(Cl)cc1>>C=C(O)c1ccc(Cl)cc1.C=S,47.5 ± 0.8,+37.2 ± 0.8
CSCC(=O)c1ccc(Cl)cc1>>CS/C=C(/O)c1ccc(Cl)cc1,66.4 ± 0.8,+12.3 ± 0.8
CSCC(=O)c1ccc(Cl)cc1>>C[S+]1CC(=O)C2=C1CC(Cl)=C[CH-]2,93.2 ± 0.8,+60.1 ± 0.9
O=CCCC(=O)O.c1ccncc1>>O=C(O)CC[C@@H]1O[C@H]2C=C[C@@H]1N=C2,41.0 ± 0.9,+17.9 ± 0.9
O=CCCC(=O)O.c1ccncc1>>O=CCCC(=O)OC1CC=CC=N1,53.5 ± 0.9,+15.1 ± 0.9
O=CCCC(=O)O.c1ccncc1>>O=C(O)CCC(=O)C1C=CCN=C1,54.2 ± 1.0,+4.8 ± 0.9